Computed reactions, easiest found (gas phase, no zero-point energy; products apart; closed-shell steps only)

Start: CN(C[N+](=O)[O-])N=O

| product | reaction energy (kJ/mol) | barrier (kJ/mol) | kind |
|---|---|---|---|
| C=NC.O=NON=O | +139 ± 3 | 180 ± 3 |  |
| CN(CON=O)N=O | -3 ± 2 | 218 ± 2 | [1,2] shift of a group |
| O=NN1CON(O)C1 | +38 ± 2 | 253 ± 9 |  |
| CN(/C=[N+](\[O-])O)N=O | +60 ± 2 | 273 ± 2 | [1,3] hydrogen shift |

* * *

Start: CN(CC1CCC1)N=O

| product | reaction energy (kJ/mol) | barrier (kJ/mol) | kind |
|---|---|---|---|
| C/N=C/C1CCC1.N=O | +131 ± 9 | 247 ± 3 |  |
| C/N=C\C1CCC1.N=O | +147 ± 9 | 252 ± 3 |  |
| C=C.C=CCN(C)N=O | +97 ± 3 | 297 ± 9 | retro-[2+2] cycloaddition |
| CNC[C@@H]1CC[C@@H]1N=O | +47 ± 3 | 339 ± 3 |  |
| C=NC.O=NC1CCC1 | +129 ± 3 | 339 ± 3 |  |

* * *

Start: CN(Cc1ccco1)N=O

| product | reaction energy (kJ/mol) | barrier (kJ/mol) | kind |
|---|---|---|---|
| C/N=C\c1ccco1.N=O | +130 ± 9 | 253 ± 3 |  |
| C=NCc1ccco1.N=O | +144 ± 9 | 257 ± 3 |  |
| C=C1CC=CO1.C=NN=O | +198 ± 3 | 301 ± 3 |  |
| CN(/C=C/C=C\C=O)N=O | +45 ± 3 | 352 ± 3 |  |
| CN(C=C=C/C=C\O)N=O | +140 ± 3 | 355 ± 3 |  |

* * *

Start: CN(CC=O)N=O

| product | reaction energy (kJ/mol) | barrier (kJ/mol) | kind |
|---|---|---|---|
| CN(/C=C\O)N=O | +7 ± 2 | 119 ± 2 |  |
| CN1CC(=O)ON1 | -40 ± 2 | 279 ± 2 |  |
| CN(/C=C/O)N=O | +26 ± 2 | 283 ± 2 | [1,3] hydrogen shift |
| C=CO.C=NN=O | +157 ± 2 | 290 ± 2 |  |
| COC1CN=NO1 | -29 ± 2 | 348 ± 2 |  |

* * *

Start: CN(Cc1ccc(Cl)cc1)N=O

| product | reaction energy (kJ/mol) | barrier (kJ/mol) | kind |
|---|---|---|---|
| C/N=C/c1ccc(Cl)cc1.N=O | +116 ± 9 | 236 ± 4 |  |
| C=NCc1ccc(Cl)cc1.N=O | +147 ± 9 | 261 ± 4 |  |
| C=C1C=CC(Cl)=CC1.C=NN=O | +262 ± 4 | 334 ± 4 |  |

* * *

Start: CN(CS)N=O

| product | reaction energy (kJ/mol) | barrier (kJ/mol) | kind |
|---|---|---|---|
| C/N=N/O.C=S | +106 ± 2 | 142 ± 2 |  |
| C[NH+](C[S-])N=O | +183 ± 2 | 204 ± 2 | [1,3] hydrogen shift |
| C=NC.O=NS | +111 ± 2 | 208 ± 2 |  |
| C/N=N/OCS | +26 ± 2 | 226 ± 2 | [1,3] shift of a group |
| CN1CSN1O | +132 ± 2 | 247 ± 9 |  |
| C=NCS.N=O | +149 ± 9 | 254 ± 2 |  |
| C/N=C\S.N=O | +121 ± 9 | 256 ± 2 |  |